Hydrogen shift: 6 computed examples (electronic energies, gas phase; closed-shell steps only; from a machine-learned potential)

barrier, reaction energy in eV
CCC1(C)NC[SiH2]1 → CCC1(C)[NH2+]C[SiH-]1: 2.50 ± 0.02, 1.30 ± 0.02
CC1=C2SC=C2[SiH](O)O1 → CC1O[Si](O)=C2[CH-][S+]=C21: 3.55 ± 0.03, 2.23 ± 0.09
CC[C@H]1CCN[C@@H]1Cl → CC[C-]1CC[NH2+]C1Cl: 3.56 ± 0.02, 3.23 ± 0.02
N=C1CC=CSC1=O → [NH-]c1ccc[sH+]c1=O: 2.50 ± 0.02, 2.33 ± 0.03
CSC1CCN(C)C1=O → CSC1=C([O-])[NH+](C)CC1: 3.58 ± 0.03, 1.65 ± 0.03
C[C@]12CCC[C@@H]1N=CCN2 → CC12CCCC1=N[CH-]C[NH2+]2: 2.91 ± 0.03, 2.15 ± 0.03